Computed reactant, transition state and product (electronic energies, gas phase; ±3 kJ/mol)

C#CC(CS)(OC)C(C)=O → C=C=C(OC)C(C)=O.C=S

20
reactant, positions in Å
C -0.686 -0.205 2.370
C -0.403 -0.316 1.203
C -0.070 -0.484 -0.221
C 0.830 -1.706 -0.427
S 2.437 -1.594 0.388
O -1.224 -0.777 -0.977
C -2.187 0.263 -1.004
C 0.667 0.755 -0.819
C 1.103 1.863 0.090
O 0.853 0.767 -2.011
H -0.938 -0.105 3.396
H 1.033 -1.768 -1.495
H 0.294 -2.596 -0.112
H 1.968 -1.623 1.641
H -3.022 -0.112 -1.588
H -2.529 0.508 0.004
H -1.789 1.157 -1.488
H 0.234 2.289 0.594
H 1.758 1.463 0.864
H 1.617 2.622 -0.490

20
transition state, 172 kJ/mol above the reactant
C 0.041 -0.245 2.360
C -0.455 -0.052 1.207
C -0.299 -0.207 -0.157
C 1.220 -1.471 -0.234
S 2.251 -1.653 1.096
O -1.211 -0.963 -0.855
C -2.472 -0.320 -1.038
C 0.302 0.968 -0.919
C 1.300 1.814 -0.182
O -0.004 1.149 -2.074
H -0.140 0.114 3.356
H 1.656 -0.980 -1.101
H 0.555 -2.291 -0.477
H 0.968 -0.998 2.184
H -3.079 -1.009 -1.615
H -2.942 -0.136 -0.071
H -2.354 0.614 -1.586
H 0.787 2.410 0.573
H 2.026 1.186 0.338
H 1.795 2.471 -0.891

20
product, 83 kJ/mol relative to the reactant
C -0.019 -0.404 2.510
C -0.326 -0.134 1.272
C -0.521 0.084 -0.014
C 1.618 -2.092 -0.476
S 2.807 -2.116 0.613
O -1.328 -0.750 -0.739
C -2.463 -0.103 -1.318
C 0.261 1.126 -0.747
C 1.172 2.014 0.058
O 0.177 1.205 -1.955
H -0.543 0.055 3.338
H 1.692 -1.518 -1.395
H 0.692 -2.640 -0.334
H 0.779 -1.105 2.726
H -2.996 -0.873 -1.866
H -3.106 0.298 -0.533
H -2.154 0.688 -1.998
H 0.637 2.477 0.884
H 1.979 1.417 0.483
H 1.586 2.773 -0.599

Bond lengths, start to saddle to product (Å; atoms in order): C3–C4 1.53, 1.98, 3.08; S5–H14 1.34, 1.80, 3.10; C1–H14 3.10, 1.21, 1.08


C/C=C(\Cl)C(=O)[C@H]1N[C@@H]1O → C/C=C(Cl)/C(O)=C/N=C/O

18
reactant, positions in Å
C 0.192 0.269 3.480
C 0.574 0.416 2.051
C -0.169 0.116 0.982
Cl -1.771 -0.533 1.129
C 0.361 0.332 -0.396
O 1.524 0.653 -0.563
C -0.529 0.136 -1.564
N -0.013 0.633 -2.855
C 0.003 -0.778 -2.632
O -0.834 -1.548 -3.408
H 0.911 -0.368 3.994
H 0.220 1.242 3.973
H -0.800 -0.154 3.594
H 1.557 0.809 1.817
H -1.597 0.196 -1.431
H 0.912 1.024 -2.689
H 0.942 -1.272 -2.429
H -1.385 -0.939 -3.907

18
transition state, 149 kJ/mol above the reactant
C 0.298 0.364 3.426
C 0.577 0.465 1.970
C -0.255 0.148 0.970
Cl -1.852 -0.463 1.254
C 0.121 0.295 -0.429
O 1.332 0.687 -0.709
C -0.692 0.104 -1.544
N 0.005 0.563 -2.773
C 0.042 -0.780 -2.784
O -0.737 -1.524 -3.604
H 1.058 -0.251 3.910
H 0.349 1.353 3.884
H -0.681 -0.064 3.624
H 1.544 0.839 1.658
H -1.755 -0.060 -1.483
H 1.174 0.839 -1.755
H 0.854 -1.389 -2.385
H -1.287 -0.889 -4.082

18
product, -65 kJ/mol relative to the reactant
C 0.158 1.206 3.482
C 0.470 0.995 2.041
C -0.201 0.222 1.179
Cl -1.593 -0.685 1.682
C 0.174 0.081 -0.224
O 1.267 0.809 -0.571
C -0.465 -0.678 -1.135
N 0.044 -0.682 -2.437
C -0.542 -1.386 -3.313
O -0.119 -1.450 -4.582
H 0.970 0.828 4.104
H 0.063 2.271 3.694
H -0.762 0.710 3.777
H 1.324 1.513 1.627
H -1.335 -1.263 -0.874
H 1.402 0.632 -1.513
H -1.420 -2.004 -3.143
H 0.661 -0.885 -4.649

Bond lengths, start to saddle to product (Å; atoms in order): C7–C9 1.50, 1.69, 2.29; N8–H16 1.02, 1.57, 2.10; O6–H16 2.24, 1.07, 0.97